Calculated start, saddle point and product (gas phase, electronic energies; from a machine-learned potential, ±0.03 eV)

C=C(F)C(=S)C(C)(C)S → CC1(C)[SH+]CC(F)=C1[S-] (ring closure (ring of 5))

Start (Å)
C -2.0 1.6 0.1
C -1.1 1.4 -0.8
F -1.0 2.4 -1.7
C -0.1 0.3 -1.0
S 0.5 0.1 -2.6
C 0.3 -0.5 0.1
C 0.7 0.3 1.3
C 1.5 -1.4 -0.2
S -1.1 -1.6 0.6
H -2.2 0.8 0.8
H -2.7 2.4 0.1
H 1.1 -0.4 2.1
H -0.1 0.9 1.7
H 1.5 1.0 1.1
H 1.3 -2.1 -1.1
H 1.8 -2.0 0.6
H 2.4 -0.8 -0.5
H -1.2 -2.2 -0.5

Saddle point (Å), 1.54 eV above the start
C -1.9 1.0 0.2
C -1.1 1.3 -0.9
F -1.6 1.9 -2.0
C 0.2 0.7 -1.0
S 1.3 0.9 -2.1
C 0.4 -0.3 0.1
C 1.1 0.3 1.4
C 1.2 -1.6 -0.3
S -1.3 -0.9 0.7
H -1.7 1.3 1.2
H -3.0 1.0 -0.0
H 1.2 -0.4 2.2
H 0.5 1.1 1.7
H 2.0 0.7 1.0
H 0.7 -2.0 -1.2
H 1.3 -2.3 0.5
H 2.2 -1.2 -0.6
H -1.6 -1.5 -0.5

Product (Å), 1.17 eV from the start
C -2.0 0.8 0.2
C -1.1 1.2 -0.9
F -1.5 2.2 -1.7
C 0.2 0.7 -1.0
S 1.5 1.1 -1.9
C 0.5 -0.3 0.1
C 1.2 0.3 1.3
C 1.1 -1.6 -0.3
S -1.3 -0.7 0.8
H -2.1 1.5 1.0
H -3.0 0.6 -0.2
H 1.4 -0.4 2.1
H 0.7 1.2 1.7
H 2.2 0.7 0.9
H 0.5 -2.0 -1.2
H 1.2 -2.3 0.5
H 2.1 -1.4 -0.7
H -1.6 -1.5 -0.3

Bond lengths, start to saddle to product (Å; atoms in order): C1–S9 3.36, 2.10, 1.80


CC1=CC(=C=C=N)N1 → CC(=N)C=C=C=C=N (ring opening)

Start (Å)
C 1.7 2.1 -0.8
C 0.7 1.1 -0.4
C -0.6 0.7 -0.6
C -0.4 -0.4 0.3
C -1.0 -1.5 0.8
C -1.7 -2.5 1.1
N -2.3 -3.5 1.5
N 1.0 0.0 0.6
H 1.2 2.8 -1.6
H 2.5 1.6 -1.3
H 2.0 2.7 0.0
H -1.4 1.1 -1.1
H -3.2 -3.6 1.2
H 1.7 -0.6 0.4

Saddle point (Å), 0.91 eV above the start
C 1.7 2.0 -0.9
C 0.7 1.1 -0.2
C -0.7 0.9 -0.5
C -0.8 -0.3 0.2
C -1.4 -1.4 0.6
C -1.8 -2.5 1.0
N -2.1 -3.6 1.5
N 0.9 0.3 0.9
H 1.2 2.9 -1.3
H 2.1 1.4 -1.7
H 2.5 2.2 -0.2
H -1.4 1.4 -1.2
H -2.7 -4.2 1.0
H 1.8 -0.1 0.9

Product (Å), -0.41 eV from the start
C 1.7 2.0 -0.8
C 1.0 0.9 -0.1
C -0.3 0.5 -0.6
C -1.0 -0.5 -0.1
C -1.7 -1.4 0.4
C -2.4 -2.4 0.9
N -3.0 -3.3 1.5
N 1.5 0.2 0.9
H 1.1 2.9 -0.7
H 1.8 1.8 -1.9
H 2.7 2.2 -0.4
H -0.7 1.0 -1.4
H -2.9 -4.3 1.1
H 2.4 0.6 1.1

Changing bonds at start, saddle and product (Å; atoms numbered as listed): C4–N8 1.46, 1.94, 2.82